Calculated relative energies of isomers, eV (electronic energies, gas phase; best shapes found; machine-learned potential)

C=C(F)C1NCC=C1NCC  0.00
C=C(F)[C@@H]1NCC[C@]12CCN2  0.40 ± 0.03
C=C(F)C(NCC)C1=NCC1  0.78 ± 0.03
C=C(F)[CH-][NH2+]CCC1=NCC1  2.69 ± 0.03

C[C@H]1[C@@H](N)[C@@H]1C=O  0.00
C[C@@]1(C=N)C[C@@H]1O  0.23 ± 0.02
C[C@@]12[C@H]([C@@H]1N)[C@@H]2O  1.22 ± 0.02

CN1CN(S)C[SiH2]1  0.00
[SiH3]CN1CNCS1  0.71 ± 0.02
C=NCN(S)C[SiH3]  1.33 ± 0.02

C=C1SCCC1Cl  0.00
C=C1S[C@@H](C)[C@H]1Cl  0.63 ± 0.02
C=C(Cl)[C@H]1S[C@H]1C  0.67 ± 0.02
C=CC(Cl)C(C)=S  0.79 ± 0.02

NC1=C=N/C=C\CCS1  0.00
NC#C/N=C\C1CCS1  0.76 ± 0.03
NC1=C=N/C=C/SCC1  1.29 ± 0.03

N#CNCOCO  0.00
C=C(NO)NC=O  0.91 ± 0.02
O/N=C1\COCN1  1.14 ± 0.02
ONC1=NCOC1  1.24 ± 0.02
C=N/C(CO)=N/O  1.55 ± 0.02

CS[C@@H](C)C[C@@H](C=O)PF  0.00
CS[C@@H](C)C[C@H](P)C(=O)F  0.02 ± 0.03
CS[C@@H](C)C[C@@H]1PO[C@@H]1F  0.58 ± 0.03
CSC(C)C/C(P)=C(/O)F  0.91 ± 0.03

CC(=N)C(=O)C(C)=S  0.00
CC(=N)C12O[S+]1[C-]2C  0.95 ± 0.03
COC(=C=N)C(C)=S  1.32 ± 0.03
C=C1[S+]2OC12[C-](C)N  1.35 ± 0.03
C=C=C(OS)C(C)=N  2.01 ± 0.03
CC(=S)C1=C(C)NO1  2.24 ± 0.03
CC1=[NH+]C(C)=C1O[S-]  3.75 ± 0.09

N=C(C=S)CC=O  0.00
O=C/C=C1/NC1S  1.02 ± 0.02
N=C(C[S-])CC#[O+]  1.93 ± 0.09

CCN/C(=N/N)NN  0.00
CCNC(N=N)NN  0.65 ± 0.02
CCNC([N-]N)[NH+]=N  1.76 ± 0.02